Loss of fluoromethane, calculated (electronic energies, gas phase; products apart; closed-shell steps only; machine-learned potential)

(barrier, reaction energy; eV)
CO/C(F)=C(/C)Cl → CC(Cl)=C=O.CF: 3.31 ± 0.02, 0.68 ± 0.02
CCC(O)(CF)C(C)(N)N → CCC(=O)C(C)(N)N.CF: 4.00 ± 0.03, 0.52 ± 0.03
FCC1CCC1 → C1=CCC1.CF: 4.15 ± 0.09, 1.33 ± 0.02
CC(N)(F)CF → CC(=N)F.CF: 4.86 ± 0.02, 0.84 ± 0.02